Calculated barriers for different R in [R]C(=C)C with aniline (addition) (gas phase, no zero-point energy; relative to separate molecules; lowest routes found; ±0.8 kcal/mol)

R = ethynyl: C#CC(=C)C.Nc1ccccc1 → C#CC(C)(C)C1C=CC=CC1=N

barrier, kcal/mol
C=C(C)C(=O)O.Nc1ccccc1 → CC(C)(C(=O)O)C1C=CC=CC1=N: 39.9
C=CC.Nc1ccccc1 → CC(C)C1C=CC=CC1=N: 40.8
C#CC(=C)C.Nc1ccccc1 → C#CC(C)(C)C1C=CC=CC1=N: 41.9
C=C(C)C(F)F.Nc1ccccc1 → CC(C)(C(F)F)C1C=CC=CC1=N: 41.9
C=C(C)Br.Nc1ccccc1 → CC(C)(Br)C1C=CC=CC1=N: 42.3